Calculated relative energies of isomers, kcal/mol (gas phase, electronic energies; best shapes found; ±0.7 kcal/mol)

CCC1(C)CN=CC=C1C < CC[C@]1(C)C=NC=C[C@@H]1C < CC[C@]1(C)C=NC=C[C@H]1C < CCN1C=CC(C)=C(C)C1 < CC[C@]1(C)CN=C[C@H]2C[C@H]21 < CC[C@]1(C)C=N[C@H]2C[C@]21C < C[C@H]1[C@@]2(C)C=CNC[C@@]12C
0.0, 3.3, 3.4, 5.7, 10.0, 10.8, 11.5

C=NB1OCSN=C1Cl < C=N[B-]1(Cl)OCS2#[N+]C=21 < C=N[BH-]1OC=[S+]N=C1Cl
0.0, 30.4, 32.1